Computed reactions, easiest found (gas phase, electronic energies; products apart; closed-shell steps only; ±0.7 kcal/mol)

Reactions of CC[C@@H](C)[C@](C)(O)[C@@H](N)F
- C=C([C@H](C)CC)[C@@H](N)F.O: barrier 78 kcal/mol; energy change 18 kcal/mol
- CC(=O)C(N)F.CCCC: barrier 94 kcal/mol; energy change 15 kcal/mol
- C.CC[C@@H](C)C(=O)[C@@H](N)F: barrier 95 kcal/mol; energy change 14 kcal/mol